Lowest calculated barriers found (gas phase, electronic energies; relative to separate molecules; from a machine-learned potential, ±3 kJ/mol)

From CC=C=NCF.NCOC1C=C1
→ C=C/C(=N/CF)[C@H]1C[C@@H]1OCN: Ea = 135 kJ/mol, reaction energy -213 kJ/mol  (addition)
From C=C(C)CCF.C=C(S)CBr
→ CC(CCF)CCC(=S)CBr: Ea = 100 kJ/mol, reaction energy -102 kJ/mol  (addition)
→ CC(C)(CCF)CC(=S)CBr: Ea = 103 kJ/mol, reaction energy -103 kJ/mol  (addition)
→ C/C(=C\CF)CCC(S)CBr: Ea = 134 kJ/mol, reaction energy -94 kJ/mol  (addition)
→ C/C(=C\CF)CC(C)(S)CBr: Ea = 146 kJ/mol, reaction energy -89 kJ/mol  (addition)
→ C=C(CBr)SC(C)(C)CCF: Ea = 181 kJ/mol, reaction energy -87 kJ/mol  (addition)